Computed reactions and their energies (electronic energies, gas phase; relative to separate molecules; from a machine-learned potential, ±3 kJ/mol)

Reactant: COC(=O)/C=C\CO.P
Product: COC(=O)C(P)CCO
Reaction energy: -100 kJ/mol

Reactant: COC(=O)/C=C\SC.P
Product: COC(=O)CC(P)SC
Reaction energy: -87 kJ/mol

Reactant: COC(=O)/C=C\SC.P
Product: CO/C(O)=C/C(P)SC
Reaction energy: 15 kJ/mol

Reactant: COC(=O)/C=C\SC.P
Product: COC(=O)C(P)CSC
Reaction energy: -91 kJ/mol

Reactant: COC(=O)/C=C/B(O)O.P
Product: COC(=O)C(P)CB(O)O
Reaction energy: -106 kJ/mol

Reactant: COC(=O)/C=C/B(O)O.P
Product: CO/C(O)=C/C(P)B(O)O
Reaction energy: -6 kJ/mol

Reactant: COC(=O)/C=C/B(O)O.P
Product: COC(=O)CC(P)B(O)O
Reaction energy: -104 kJ/mol

Reactant: COC(=O)/C=C/B(O)O.P
Product: COC(/C=C/B(O)O)OP
Reaction energy: 4 kJ/mol